Calculated reaction path (gas phase, no zero-point energy; from a machine-learned potential, ±0.6 kcal/mol)

N=C(S)C1=N[C@H](F)[C@@H]1Cl → N=C(S)C(=C/Cl)/N=C/F (ring opening)

Start (Å)
N -1.101 -1.360 -1.263
C -0.527 -1.290 -0.129
S -0.393 -2.494 1.159
C 0.154 -0.027 0.196
N 0.935 0.214 1.194
C 1.192 1.579 0.677
F 0.799 2.542 1.538
C 0.227 1.294 -0.513
Cl -1.254 2.239 -0.549
H -1.539 -2.265 -1.423
H -1.103 -3.420 0.503
H 2.236 1.738 0.418
H 0.663 1.293 -1.506

Saddle point (Å), 34.1 kcal/mol above the start
N -0.774 -1.463 -1.415
C -0.372 -1.266 -0.222
S -0.058 -2.440 1.065
C -0.100 0.122 0.192
N 0.384 0.449 1.388
C 1.086 1.535 1.008
F 1.112 2.589 1.797
C -0.185 1.261 -0.658
Cl -1.249 2.583 -0.250
H -0.895 -2.449 -1.628
H -0.520 -3.483 0.363
H 1.970 1.452 0.396
H -0.111 1.152 -1.733

Product (Å), -8.9 kcal/mol from the start
N -0.429 -1.574 -1.549
C -0.222 -1.181 -0.358
S 0.114 -2.177 1.074
C -0.243 0.275 -0.043
N 0.166 0.607 1.256
C 1.048 1.480 1.407
F 1.421 1.824 2.629
C -0.766 1.119 -0.942
Cl -0.923 2.809 -0.693
H -0.413 -2.587 -1.630
H 0.093 -3.325 0.385
H 1.595 2.023 0.643
H -1.153 0.748 -1.876

Changing bonds at start, saddle and product (Å; atoms numbered as listed): C6–C8 1.56, 2.11, 2.99


CCC(C)C(=O)SCS → C=S.CCC(C)C(O)=S

Start (Å)
C -2.230 -1.462 1.114
C -1.330 -0.651 0.193
C 0.096 -0.484 0.738
C 0.843 -1.806 0.855
C 0.831 0.445 -0.203
O 1.335 0.092 -1.243
S 0.825 2.137 0.329
C 1.609 2.879 -1.115
S 0.566 3.033 -2.579
H -1.884 -2.488 1.214
H -2.266 -1.020 2.111
H -3.246 -1.493 0.726
H -1.764 0.340 0.041
H -1.267 -1.125 -0.788
H 0.036 0.003 1.716
H 0.348 -2.463 1.566
H 1.866 -1.650 1.194
H 0.880 -2.300 -0.113
H 1.894 3.886 -0.822
H 2.501 2.306 -1.350
H 0.576 1.727 -2.871

Saddle point (Å), 32.5 kcal/mol above the start
C -2.235 -1.502 1.164
C -1.386 -0.636 0.246
C 0.062 -0.484 0.739
C 0.842 -1.797 0.701
C 0.725 0.557 -0.117
O 0.938 0.167 -1.340
S 1.075 2.061 0.494
C 1.655 3.196 -1.477
S 0.754 2.722 -2.802
H -1.876 -2.529 1.199
H -2.236 -1.108 2.181
H -3.266 -1.525 0.814
H -1.832 0.359 0.170
H -1.366 -1.051 -0.762
H 0.048 -0.094 1.759
H 0.388 -2.518 1.377
H 1.874 -1.648 1.013
H 0.841 -2.214 -0.305
H 1.452 4.153 -1.006
H 2.675 2.852 -1.361
H 1.090 0.941 -1.972

Product (Å), 23.1 kcal/mol from the start
C -2.171 -1.841 1.456
C -1.507 -0.831 0.529
C -0.013 -0.652 0.828
C 0.810 -1.885 0.451
C 0.512 0.551 0.093
O 0.394 0.413 -1.220
S 1.150 1.869 0.825
C 1.991 3.933 -2.108
S 1.477 2.817 -3.148
H -1.732 -2.832 1.355
H -2.070 -1.531 2.497
H -3.233 -1.927 1.234
H -2.004 0.134 0.636
H -1.624 -1.134 -0.512
H 0.113 -0.444 1.890
H 0.489 -2.749 1.030
H 1.867 -1.720 0.654
H 0.692 -2.113 -0.607
H 2.412 4.869 -2.458
H 1.924 3.769 -1.036
H 0.746 1.207 -1.675

Changing bonds at start, saddle and product (Å; atoms numbered as listed): S7–C8 1.80, 2.35, 3.68; S9–H21 1.34, 1.99, 2.30; O6–H21 2.43, 1.01, 0.98


CC1C(F)=C(F)C(O)=C1P → CC1=C(F)C(F)=C(O)C1P ([1,5] hydrogen shift)

Start (Å)
C 1.360 0.896 -1.059
C 0.761 0.395 0.251
C 1.244 -0.972 0.609
F 2.536 -1.249 0.743
C 0.222 -1.823 0.740
F 0.258 -3.113 1.037
C -1.017 -1.090 0.495
O -2.187 -1.739 0.581
C -0.743 0.206 0.208
P -2.036 1.401 -0.126
H 0.978 1.889 -1.294
H 1.099 0.222 -1.874
H 2.445 0.954 -0.987
H 1.019 1.087 1.061
H -2.895 -1.106 0.402
H -1.547 1.970 -1.324
H -1.594 2.467 0.686

Saddle point (Å), 37.4 kcal/mol above the start
C 1.494 1.228 -0.830
C 0.785 0.183 -0.034
C 1.239 -1.088 0.305
F 2.517 -1.466 0.296
C 0.181 -1.904 0.696
F 0.309 -3.133 1.182
C -1.004 -1.184 0.632
O -2.197 -1.668 1.052
C -0.709 0.127 0.188
P -1.991 1.251 -0.409
H 1.107 2.221 -0.610
H 1.368 1.050 -1.898
H 2.558 1.219 -0.605
H 0.133 0.662 1.018
H -2.881 -1.031 0.821
H -1.530 1.452 -1.729
H -1.477 2.472 0.075

Product (Å), 3.4 kcal/mol from the start
C 1.556 1.482 -0.430
C 0.792 0.285 0.013
C 1.206 -0.985 0.112
F 2.412 -1.463 -0.182
C 0.147 -1.868 0.584
F 0.324 -3.169 0.772
C -0.959 -1.140 0.792
O -2.145 -1.578 1.274
C -0.656 0.289 0.434
P -1.870 0.838 -0.869
H 1.549 2.260 0.335
H 1.138 1.912 -1.341
H 2.592 1.215 -0.630
H -0.814 0.933 1.305
H -2.826 -0.933 1.059
H -1.230 0.207 -1.957
H -1.309 2.108 -1.122

Bond lengths, start to saddle to product (Å; atoms in order): C2–H14 1.10, 1.33, 2.16; C9–H14 2.15, 1.30, 1.09